Hydrogen transfer between molecules: 8 computed examples (electronic energies, gas phase; relative to separate molecules; products in contact; machine-learned potential)

reaction energy, barrier in kJ/mol
- CN/C=N/N.OC(S)=C=S → CN/C=[NH+]/N.OC([S-])=C=S: -46 ± 3, -23 ± 3
- C=C=C=C(N)O.O=C(S)OCBr → CC#CC(=[NH2+])O.O=C([S-])OCBr: -74 ± 4, 40 ± 4
- CCC1NP1.O=C/C(Cl)=N\O → CCC1[NH+]=P1.[O-]/C=C(/Cl)NO: 112 ± 9, 126 ± 9
- C=C1CPC1=S.CC1=NNC1N → C=C1N=[NH+]C1N.CC1=C([S-])PC1: 95 ± 10, 142 ± 4
- CS/N=C(/C)N.CSN=C=C=S → C=C(N)/N=[S+]/C.CSN=C=C[S-]: 92 ± 9, 159 ± 9
- CN(S)NCBr.CN1C=CC1=N → C=[N+](S)NCBr.CN1CC=C1[NH-]: 176 ± 4, 186 ± 4
- C#C/C=C/NC.O=C(O)C12[CH-][S+]1O2 → C#C/C=C/[N-]C.O=C(O)C12C[S+]1O2: 148 ± 9, 209 ± 9
- C/C(O)=C/N=O.C[C@H]1[C@H](S)[C@H]1Cl → C/C(O)=C/[N-]O.C[C@H]1C(=[SH+])[C@H]1Cl: 220 ± 9, 228 ± 9